Calculated reactions (electronic energies, gas phase; relative to separate molecules; closed-shell steps only; machine-learned potential, ±4 kJ/mol)

reactant: B1CC2=NC2O1.CC(C)(C)C=O
product: CC(C)(C)COB1CC2=NC2O1
barrier: 50 kJ/mol

reactant: B1CC2=NC2O1.CC(C)(C)C=O
product: B=O.C=C(C#N)OCC(C)(C)C
barrier: 180 kJ/mol


reactant: B/C(CCC)=C(Cl)/C(O)=C/N
product: B/C(CCC)=C(\Cl)C(O)C=N
barrier: 259 kJ/mol